Calculated reactions, lowest barriers found (gas phase, no zero-point energy; products apart; from a machine-learned potential)

**NSC1=CCC=C=C1**

| product | barrier (eV) | reaction energy (eV) | kind |
|---|---|---|---|
| C#C/C=C(\C=C)SN | 1.09 ± 0.03 | -0.54 ± 0.02 | ring opening |
| NSC1=CC#CCC1 | 2.12 ± 0.02 | +0.46 ± 0.02 | [1,5] hydrogen shift |
| N.S=C1C=C=CC=C1 | 2.25 ± 0.03 | -0.29 ± 0.09 | loss of ammonia |